Computed reactant, transition state and product (electronic energies, gas phase; ±2 kJ/mol)

C=C/C(C)=C(/C)C(C)C=O → C=C=C(C)[C@]1(C)[C@@H](C)[C@@H]1O

Start (Å)
C 3.19 0.36 0.69
C 1.99 0.17 0.12
C 0.72 0.15 0.86
C 0.82 0.40 2.34
C -0.46 -0.07 0.22
C -1.81 0.04 0.89
C -0.51 -0.38 -1.27
C -1.71 -1.23 -1.69
C -0.54 0.93 -2.03
O 0.27 1.26 -2.85
H 3.32 0.51 1.75
H 4.08 0.39 0.07
H 1.95 0.06 -0.95
H 1.51 -0.32 2.78
H 1.23 1.39 2.53
H -0.13 0.31 2.85
H -2.30 -0.94 0.94
H -1.75 0.45 1.89
H -2.47 0.69 0.31
H 0.39 -0.90 -1.58
H -1.62 -1.48 -2.75
H -2.65 -0.70 -1.55
H -1.75 -2.15 -1.12
H -1.38 1.60 -1.77

Saddle point (Å), 211 kJ/mol above the start
C 3.11 -0.52 0.09
C 1.96 0.15 0.15
C 0.77 0.22 0.85
C 0.80 0.86 2.22
C -0.47 0.04 0.20
C -1.75 0.33 0.93
C -0.53 -0.63 -1.16
C -1.80 -1.32 -1.59
C -0.30 0.79 -1.43
O 0.86 1.26 -1.79
H 3.28 -1.42 0.67
H 3.90 -0.20 -0.58
H 1.61 0.95 -0.95
H 1.81 0.86 2.61
H 0.44 1.89 2.19
H 0.15 0.30 2.91
H -2.04 -0.50 1.57
H -1.67 1.22 1.55
H -2.57 0.50 0.23
H 0.36 -1.22 -1.37
H -1.71 -1.66 -2.62
H -2.66 -0.65 -1.55
H -2.02 -2.18 -0.96
H -1.15 1.48 -1.46

Product (Å), 119 kJ/mol from the start
C 2.83 -1.35 0.38
C 1.82 -0.56 0.65
C 0.81 0.23 0.92
C 0.92 1.26 2.03
C -0.46 0.21 0.13
C -1.72 0.23 0.95
C -0.44 -0.49 -1.22
C -1.64 -1.24 -1.75
C -0.42 1.00 -1.16
O 0.70 1.74 -1.53
H 2.93 -2.31 0.87
H 3.59 -1.07 -0.34
H 1.46 1.37 -1.07
H 1.93 1.28 2.44
H 0.67 2.24 1.64
H 0.22 1.03 2.83
H -1.80 -0.67 1.57
H -1.75 1.10 1.61
H -2.60 0.28 0.32
H 0.52 -0.93 -1.46
H -1.52 -1.44 -2.81
H -2.56 -0.68 -1.62
H -1.76 -2.20 -1.24
H -1.33 1.53 -1.43

Bond lengths, start to saddle to product (Å; atoms in order): C2-H13 1.08, 1.41, 2.61; C5-C9 2.46, 1.81, 1.51; O10-H13 2.81, 1.17, 0.96


CC#C/C=C/CSC → C=CCC#CC.C=S

Start (Å)
C -1.40 -1.62 3.59
C -0.91 -0.82 2.48
C -0.49 -0.16 1.56
C -0.02 0.64 0.48
C 1.15 0.44 -0.15
C 1.61 1.27 -1.30
S 1.64 0.32 -2.85
C -0.13 0.06 -3.06
H -1.05 -1.22 4.54
H -2.49 -1.63 3.61
H -1.05 -2.65 3.51
H -0.66 1.46 0.16
H 1.79 -0.38 0.15
H 0.97 2.15 -1.43
H 2.63 1.60 -1.16
H -0.54 -0.49 -2.22
H -0.65 1.01 -3.17
H -0.26 -0.52 -3.97

Saddle point (Å), 195 kJ/mol above the start
C -1.69 -2.03 2.73
C -1.09 -1.06 1.82
C -0.60 -0.26 1.07
C -0.01 0.69 0.15
C 1.41 0.79 0.06
C 1.96 1.68 -0.83
S 1.47 0.47 -2.77
C -0.13 0.08 -2.50
H -1.45 -1.78 3.76
H -2.77 -2.04 2.62
H -1.32 -3.03 2.53
H -0.54 1.64 0.09
H 2.02 -0.02 0.44
H 1.41 2.56 -1.13
H 3.03 1.72 -0.97
H -0.23 0.28 -1.04
H -0.92 0.75 -2.82
H -0.40 -0.97 -2.44

Product (Å), 126 kJ/mol from the start
C -1.46 -1.60 3.31
C -1.01 -0.85 2.15
C -0.64 -0.23 1.18
C -0.19 0.51 0.00
C 1.31 0.60 -0.10
C 1.97 1.74 -0.28
S 1.35 0.23 -3.53
C -0.17 -0.26 -3.70
H -1.10 -1.15 4.23
H -2.55 -1.63 3.35
H -1.09 -2.63 3.28
H -0.61 1.52 0.02
H 1.85 -0.34 -0.04
H 1.45 2.68 -0.34
H 3.05 1.76 -0.37
H -0.58 0.02 -0.89
H -0.96 0.40 -4.03
H -0.46 -1.29 -3.49

Changing bonds at start, saddle and product (Å; atoms numbered as listed): C6-S7 1.82, 2.34, 3.64; C8-H16 1.09, 1.48, 2.85; C4-H16 2.97, 1.27, 1.09